Easiest reactions found, calculated (electronic energies, gas phase; relative to separate molecules; products apart, ions in contact; closed-shell steps only; machine-learned potential)

reaction, barrier, reaction energy (kcal/mol)
CN1C=C1N(C)CC#N>>C/N=C1/C=N[C]CN1C,34.1 ± 0.6,-4.8 ± 0.6
CN1C=C1N(C)CC#N>>C=C=NC1/C(=N\C)N1C,44.6 ± 0.7,-11.7 ± 0.7
CN1C=C1N(C)CC#N>>CN1[C]C1N(C)CC#N,53.1 ± 0.6,-5.6 ± 0.7
CN1C=C1N(C)CC#N>>C=[N+]1[CH-]C1N(C)CC#N,57.1 ± 0.7,+4.3 ± 0.6
CN1C=C1N(C)CC#N>>C=C=N.C=NC1=CN1C,70.3 ± 0.6,+40.9 ± 0.6
O=C1C(=O)P2CC12>>O=C=CCP=C=O,32.4 ± 0.5,+4.6 ± 0.5
O=C1C(=O)P2CC12>>O=C1C2CP12.[C-]#[O+],40.9 ± 0.5,+13.7 ± 0.5
O=C1C(=O)P2CC12>>O=CC(=O)C1C=P1,51.0 ± 0.5,+21.6 ± 0.5
O=C1C(=O)P2CC12>>O=C1C=PCC1=O,52.4 ± 0.5,-11.4 ± 0.5
O=C1C(=O)P2CC12>>O=C=C(O)C1C=P1,74.2 ± 0.5,+43.3 ± 0.5
C#CC(CN)/C(Br)=C\C>>Br.C#CC(=C=CC)CN,65.1 ± 0.6,+28.0 ± 0.7
C#CC(CN)/C(Br)=C\C>>C/C=C(/Br)C1C=C1CN,75.6 ± 2.1,+15.0 ± 0.6
C#CC(CN)/C(Br)=C\C>>C=C1CC=C(Br)C1CN,78.7 ± 0.6,-31.2 ± 0.6
CCC#COBr.O[C@H]1C=N[C@H]1O>>CC=C=C(OBr)[C@@H]1N[C@@H](O)[C@H]1O,22.6 ± 0.8,-35.9 ± 0.9
C=CN(O)NOOC(N)O>>C=CN(O)[NH+]=O.NC([O-])O,21.4 ± 2.1,+15.7 ± 2.1
C=CN(O)NOOC(N)O>>C=CN(O)NOO.NC=O,36.3 ± 0.7,-0.5 ± 0.7
C=CN(O)NOOC(N)O>>C=C/N=N/OOC(N)O.O,37.1 ± 0.7,-31.9 ± 0.7
C=CBC(C#CO)=C(C)C>>C=CBC(=C=CO)C(=C)C,45.5 ± 0.7,-5.5 ± 0.7
S=NN1OC2=C1CC2.SC1=CCSS1>>S=NN1O[C@]2([C@@]3(S)C=CSS3)CC[C@H]12,9.4 ± 1.0,-79.1 ± 1.0
COS[C@H](O)[C@@]1(C)C[C@@H]1S>>COS[C@H](O)[C@@H](C)CC=S,55.6 ± 0.7,-5.7 ± 0.7
COS[C@H](O)[C@@]1(C)C[C@@H]1S>>COSC(O)C(C)(C)C=S,57.8 ± 0.7,-7.3 ± 0.7
COS[C@H](O)[C@@]1(C)C[C@@H]1S>>COS.C[C@]1(C=O)C[C@@H]1S,59.8 ± 0.7,+14.6 ± 0.7
C=C(C)C(=S)CC(N)O>>C=C(C)C(=C)S.N=CO,36.2 ± 0.6,+15.9 ± 0.6
C=C(C)C(=S)CC(N)O>>C=C(C)C(=S)CC=O.N,41.8 ± 0.6,+11.7 ± 0.6
C=C(C)C(=S)CC(N)O>>C[C@H]1CO[C@@H](N)CC1=S,54.3 ± 0.7,-9.1 ± 0.6
C=C(C)C(=S)CC(N)O>>C=C(C)C(=S)CC=N.O,58.5 ± 0.7,+16.8 ± 0.6
C=C(C)C(=S)CC(N)O>>CC(C)=C1S[C@H]1[C@@H](N)O,64.4 ± 2.1,+5.2 ± 0.6
C=C(C)C(N)(O)C(=O)F>>C=C(C)C(=O)C(=O)F.N,37.4 ± 0.6,+10.4 ± 0.6
C=C(C)C(N)(O)C(=O)F>>C=C(C)C(=N)C(=O)F.O,57.5 ± 0.6,+11.2 ± 0.6
C=C(C)C(N)(O)C(=O)F>>C=C(C)[C@]1(N)O[C@@]1(O)F,58.8 ± 0.6,+19.6 ± 0.6
C=C(C)C(N)(O)C(=O)F>>C=C=C.N/C(O)=C(\O)F,79.2 ± 0.6,+60.1 ± 0.6
C/C=C\C(C)(C)[SiH2]C>>C=CC=C(C)C.C[SiH3],59.7 ± 0.6,+21.8 ± 0.6
C/C=C\C(C)(C)[SiH2]C>>C.C=C/C=C(/C)[SiH2]C,78.9 ± 0.6,+13.6 ± 0.6
O=C(Br)C1=NC(=S)C1>>C=C(N=C=S)C(=O)Br,25.4 ± 0.6,-26.9 ± 0.6
O=C(Br)C1=NC(=S)C1>>[O-]/C(Br)=C1\CC#S#[N+]1,48.9 ± 2.1,+16.5 ± 0.6
O=C(Br)C1=NC(=S)C1>>C=C=S.N#CC(=O)Br,49.1 ± 2.1,+13.1 ± 0.6
O=C(Br)C1=NC(=S)C1>>O=C(Br)C1=CC(S)=N1,81.5 ± 0.7,+29.2 ± 0.6